Reactions found by calculation (gas phase, electronic energies; products apart; closed-shell steps only; machine-learned potential)

reactant: CSC([CH2:1]C)=[S:2]
product: CS/C(=[CH:1]\C)[SH:2]
bonds: broken C1–H3; formed S2–H3
barrier: 64 ± 1 kcal/mol
reaction energy: 11 ± 1 kcal/mol

reactant: CC[C:1](=S)[S:2][CH3:3]
product: CC[CH:1]=S.[S:2]=[CH2:3]
bonds: broken C1–S2, C3–H4; formed C1–H4
barrier: 79 ± 1 kcal/mol
reaction energy: 39 ± 1 kcal/mol

reactant: CS[C:1]([CH2:2][CH3:4])=[S:3]
product: CS[C:1]1([CH3:4])[CH2:2][S:3]1
bonds: broken C2–C4; formed C1–C4, C2–S3
barrier: 80 ± 2 kcal/mol
reaction energy: 9 ± 1 kcal/mol

reactant: CSC([CH2:1][CH3:3])=[S:2]
product: CSC(=[CH2:1])[S:2][CH3:3]
bonds: broken C1–C3; formed S2–C3
barrier: 87 ± 2 kcal/mol
reaction energy: 14 ± 1 kcal/mol

reactant: CCC(=S)[S:1][CH3:2]
product: CCC(=S)[SH+:1][CH2-:2]
bonds: broken C2–H3; formed S1–H3
barrier: 97 ± 1 kcal/mol
reaction energy: 66 ± 1 kcal/mol